Calculated reactions (electronic energies, gas phase; reactants and products apart)

CO[C:1]1(/N=[CH:2]/Br)C[O:3]1 → CO[C:1]1=N[CH:2](Br)[O:3]C1 ([1,3] shift of a group): broken C1–O3; formed C2–O3; Ea = 112 ± 2 kJ/mol, ΔE -145 ± 2 kJ/mol

CO[C:1]1(/N=[CH:2]/Br)[CH2:3][O:4]1 → CO/[C:1](=N/[CH2:2]Br)[CH:3]=[O:4] (rearrangement): broken C1–O4, C3–H5; formed C2–H5; Ea = 177 ± 2 kJ/mol, ΔE -92 ± 2 kJ/mol

Br/[CH:4]=N/[C:3]1([O:2][CH3:1])CO1 → Br[CH2:4]/N=[C:3]1/CO1.[CH2:1]=[O:2] (loss of formaldehyde): broken C1–H5, O2–C3; formed C4–H5; Ea = 230 ± 3 kJ/mol, ΔE 88 ± 2 kJ/mol

Br/[CH:4]=N/[C:3]1([O:2][CH3:1])CO1 → Br[CH2:4]/N=[C:3]1\CO1.[CH2:1]=[O:2] (loss of formaldehyde): broken C1–H5, O2–C3; formed C4–H5; Ea = 237 ± 2 kJ/mol, ΔE 79 ± 2 kJ/mol


NO[CH2:4]C#[C:3]N.S=C1[CH:1]=[CH:2]1 → NO[CH:4]=C=[C:3](N)[CH:1]1C(=S)[CH2:2]1 (addition): broken C4–H5; formed C1–C3, C2–H5; Ea = 73 ± 3 kJ/mol, ΔE -158 ± 3 kJ/mol

C1=[CH:2]C1=[S:1].NOCC#C[NH2:3] → NOCC#C[NH:3][CH:2]1C=C1[SH:1] (addition): broken N3–H4; formed S1–H4, C2–N3; Ea = 85 ± 3 kJ/mol, ΔE -51 ± 3 kJ/mol

C1=[CH:2]C1=[S:1].NOC[C:4]#C[NH2:3] → C1=[C:2]=C1[SH:1].NOC[CH:4]=C=[NH:3] (exchange): broken C2–H5, N3–H6; formed S1–H6, H5–C4; Ea = 102 ± 3 kJ/mol, ΔE 57 ± 3 kJ/mol


C[C:1]1(NN)CC(=S)[O:2]1 → C/[C:1](CC(=S)[O-:2])=[NH+]/N (ring opening): broken C1–O2; Ea = 53 ± 2 kJ/mol, ΔE 17 ± 2 kJ/mol

C[C:1]1([NH:2]N)CC(=S)[O:3]1 → C/[C:1](CC(=S)[OH:3])=[N:2]\N (rearrangement): broken C1–O3, N2–H4; formed O3–H4; Ea = 55 ± 2 kJ/mol, ΔE -51 ± 2 kJ/mol

C[C:1]1(NN)[CH2:2][C:3](=S)[O:4]1 → C[C:1](NN)=[O:4].S=[C:3]=[CH2:2] (retro-[2+2] cycloaddition): broken C1–C2, C3–O4; Ea = 173 ± 2 kJ/mol, ΔE 47 ± 2 kJ/mol


C(=C=[CH:2][F:3])=[NH:1] → C(C#[CH:2])#[N:1].[FH:3] (loss of hydrogen fluoride): broken N1–H4, C2–F3; formed F3–H4; Ea = 212 ± 1 kJ/mol, ΔE -45 ± 2 kJ/mol


C[C@H](OF)[C@@H:2]([NH:1]C)[Cl:3] → CC(OF)/[CH:2]=[N:1]/C.[ClH:3] (loss of hydrogen chloride): broken N1–H4, C2–Cl3; formed Cl3–H4; Ea = 117 ± 2 kJ/mol, ΔE 72 ± 2 kJ/mol

CN[C@@H](Cl)[C@H:1](C)[O:2][F:3] → CNC(Cl)[C:1](C)=[O:2].[FH:3] (loss of hydrogen fluoride): broken C1–H4, O2–F3; formed F3–H4; Ea = 177 ± 3 kJ/mol, ΔE -322 ± 2 kJ/mol


O=C(Cl)C1O[BH:6]1.S=[C:1]1[CH2:2][C-]2[S+:3]3[O:4][C:5]213 → O=C(Cl)C1O[BH-:6]1[O+:4]1[S:3]C(=[CH2:2])[C:5]1=[C:1]=S (two become one): broken C1–C2, S3–C5; formed O4–B6; Ea = 54 ± 4 kJ/mol, ΔE -135 ± 4 kJ/mol

Cl[C:5](C1BO1)=[O:4].S=C1[CH2:1][C-]2[S+:2]3O[C:3]123 → S=C1[CH:1]=C2[S:2]O[C@:3]12[C@@:5](Cl)([C@H]1BO1)[OH:4] (two become one): broken C1–H6, S2–C3; formed C3–C5, H6–O4; Ea = 124 ± 4 kJ/mol, ΔE -46 ± 4 kJ/mol